Easiest reactions found, calculated (electronic energies, gas phase; products apart; ±3 kJ/mol)

From BrCN1CCCO1

| product | barrier (kJ/mol) | reaction energy (kJ/mol) | kind |
|---|---|---|---|
| CN1OCCC1Br | 191 | -5 |  |
| OCCC/N=C\Br | 246 | -114 |  |
| BrN1CCCCO1 | 308 | 58 |  |

From C/C(=C(/O)Br)C1(C)OCCO1

| product | barrier (kJ/mol) | reaction energy (kJ/mol) | kind |
|---|---|---|---|
| C/C(OCCO)=C(\C)C(=O)Br | 118 | -6 |  |
| Br.CC(=C=O)C1(C)OCCO1 | 185 | 57 | loss of hydrogen bromide |
| C=C(OCCO)/C(C)=C(\O)Br | 298 | 63 |  |